Isomers by computed energy, kcal/mol (gas phase, electronic energies; best shapes found)

CCC1COCCN1  0.0
CCNC(C=O)CC  0.3 ± 0.6
CCC(C)NCC=O  0.8 ± 0.6
CC1CCOCCN1  2.9 ± 0.6
C/C=C/COCCN  16.1 ± 0.6
C=NC(CC)C[OH+][CH2-]  98.3 ± 0.6

---

C=CC1=CNC(=S)C1  0.0
C=CC1=CNC(=C)S1  13.6 ± 0.6
C1=NC2CC1=CCS2  36.8 ± 0.6
CC1=NC=C=CCS1  41.2 ± 0.6
C=C1NC=C=CCS1  49.1 ± 0.6
C=C=NC=C=CCS  59.9 ± 0.6

---

O=C/C=C/C(=O)O  0.0
O=C(O)C=C=CO  24.0 ± 0.3
O=C(O)C#CCO  30.5 ± 0.3
C#CC(O)=C(O)O  46.0 ± 0.3
OC=C=C=C(O)O  59.2 ± 0.3

---

CC/C(C)=C(F)/C(C)=N\C  0.0
C=N/C(C)=C(/F)C(C)CC  2.3 ± 0.7
C=[NH+][C-](C)/C(F)=C(\C)CC  25.8 ± 0.7